[R]C=C=C with ozone ([3+2] cycloaddition): computed barriers against R (electronic energies, gas phase; relative to separate molecules; lowest routes found; from a machine-learned potential)

R = cyano: C=C=CC#N.O=[O+][O-] → N#C/C=C1/COOO1

R,barrier / kcal/mol,reaction energy / kcal/mol
acetoxy,6.2 ± 0.4,-67.8 ± 0.6
ethyl,6.8 ± 0.3,-67.7 ± 0.5
cyanomethyl,7.3 ± 1.1,-67.7 ± 1.3
2-hydroxyethyl,7.4 ± 0.8,-67.3 ± 1.0
cyano,8.4 ± 0.6,-68.2 ± 0.6
isopropenyl,11.3 ± 0.5,-66.8 ± 0.6